Hydrogen transfer between molecules: 6 computed examples (gas phase, electronic energies; relative to separate molecules; products in contact; closed-shell steps only; machine-learned potential)

(barrier, reaction energy; kJ/mol)
- CC(=O)O.N#C/C=C/C#N → C=C([O-])O.N#C/C=C/C#[NH+]: 301 ± 9, +275 ± 9
- N#C/C=C/c1ccncc1.NO → N#C/C=C/C1=CC=[N+]=CC1.N[O-]: 208 ± 9, +186 ± 9
- CN(C)C.N#C/C=C\S → C[NH+](C)C.N#C/C=C\[S-]: -17 ± 3, -46 ± 3
- Cl.N#C/C=C/[N+](=O)[O-] → N#C/C=C/[N+](=O)O.[Cl-]: 139 ± 2, +135 ± 2
- C1=CCNSC=1.CC1=NCON1 → C1=CCN[S+]=C1.CC1=NCO[N-]1: 50 ± 9, -76 ± 9
- N/C=N/CPN.O=CCC#CO → N/C=[NH+]/CPN.O=CCC#C[O-]: -38 ± 4, -49 ± 4